Hydrogen shift, carried by another molecule, calculated barrier and reaction energy (electronic energies, gas phase; reactants and products apart; closed-shell steps only; machine-learned potential, ±0.9 kcal/mol)

barrier, reaction energy in kcal/mol
- C=C1OC=C1O.CCSSC → C=C1OCC1=O.CCSSC: 38, -24
- C#[N+][O-].C=C(C)C1=CC(=O)C=CC1=O → C=C(C)C1=CC(=O)C=CC1=O.[C-]#[N+]O: 40, +15
- C/N=c1\sonc1S.C=C1[C@H]2C[C@@H]1C2 → C/N=c1\so[nH]c1=S.C=C1[C@H]2C[C@@H]1C2: 40, +13
- C#[N+][O-].N#CCC1=CC(=O)C=CC1=O → N#CCC1=CC(=O)C=CC1=O.[C-]#[N+]O: 46, +15
- C#CC1=CC(=O)C=CC1=O.NO → C#CC1=CC(=O)C=CC1=O.[NH3+][O-]: 63, +25
- CC(=O)C(F)Br.CN1CSC1=O → C/C(O)=C(\F)Br.CN1CSC1=O: 64, +12